Loss of acetaldehyde: 12 computed examples (gas phase, electronic energies; products apart; closed-shell steps only; from a machine-learned potential)

barrier, reaction energy in kcal/mol
- CCCC(N)OC(C)=O → CC=O.CCCC(N)=O: 64.0 ± 0.6, 14.3 ± 0.6
- CCOCC#CC#CS → C=C=CC#CS.CC=O: 49.7 ± 0.6, 6.5 ± 0.6
- C=C[C@](C)(C[C@H](C)O)NC → C=CC(C)(C)NC.CC=O: 92.0 ± 0.7, 15.8 ± 0.7
- C=C(C(C)C)[C@](C)(S)[C@H](C)O → C/C(S)=C(\C)C(C)C.CC=O: 74.7 ± 2.1, 11.0 ± 0.8
- COC#COC(C)O → CC=O.COC#CO: 46.3 ± 0.3, 14.2 ± 0.3
- CC(=O)C1=CC(O)CCN1 → CC=O.OC1C=C=NCC1: 149.1 ± 0.8, 70.8 ± 0.7
- C[C@H](O)[C@@H]1CCN1 → C1CNC1.CC=O: 94.7 ± 0.5, 19.5 ± 0.5
- C/N=C(\C)C(O)C(C)=O → C/N=C(\C)C=O.CC=O: 101.6 ± 0.7, 22.3 ± 0.6
- CC(O)CSCN → CC=O.CSCN: 90.3 ± 0.5, 15.2 ± 0.5
- C[C@H](O)[C@H]1CC=CS1 → C1=CSCC1.CC=O: 92.0 ± 0.6, 16.8 ± 0.6
- COC#COC(C)O → CC=O.COC=C=O: 23.3 ± 0.3, -15.2 ± 0.3
- C[C@H](O)[C@@H](C)N(C)C → CC=O.CCN(C)C: 91.6 ± 0.6, 15.1 ± 0.6